Easiest reactions found, calculated (electronic energies, gas phase; reactants and products apart; closed-shell steps only; machine-learned potential)

OCC(O)(O)C(O)(S)CS

| product | barrier (kcal/mol) | reaction energy (kcal/mol) | kind |
|---|---|---|---|
| O.OCC(O)(O)C(=S)CS | 43.3 ± 0.7 | 15.7 ± 0.7 | loss of water |
| O.O=C(CO)C(O)(S)CS | 46.2 ± 0.7 | 11.3 ± 0.7 | loss of water |
| O=C(CS)C(O)(O)CO.S | 50.7 ± 0.7 | 12.6 ± 0.7 | loss of hydrogen sulfide |
| O=C(O)C(O)(CO)CS.S | 58.9 ± 0.7 | 1.3 ± 0.7 | loss of hydrogen sulfide |
| O.OCC(O)(O)/C(S)=C\S | 75.4 ± 0.7 | 16.7 ± 0.7 | loss of water |

CC(O)CBr

| product | barrier (kcal/mol) | reaction energy (kcal/mol) | kind |
|---|---|---|---|
| CC(C)(O)Br | 58.6 ± 0.4 | -4.4 ± 0.3 |  |
| CC(Br)CO | 58.7 ± 0.4 | 1.1 ± 0.3 |  |
| Br.C=C(C)O | 61.4 ± 0.4 | 16.7 ± 0.4 | loss of hydrogen bromide |
| CCC(O)Br | 69.2 ± 0.4 | -0.4 ± 0.3 |  |
| C=CCBr.O | 72.7 ± 0.3 | 17.1 ± 0.3 | loss of water |
| C/C=C\Br.O | 73.0 ± 0.3 | 16.2 ± 0.3 | loss of water |
| CBr.CC=O | 93.6 ± 0.4 | 16.3 ± 0.3 | loss of bromomethane |
| C.O=CCBr | 94.4 ± 0.4 | 16.1 ± 0.3 | loss of methane |

OC1=C2CCC(C2)OC1

| product | barrier (kcal/mol) | reaction energy (kcal/mol) | kind |
|---|---|---|---|
| C=C(O)C(=C)CCC=O | 35.2 ± 0.4 | -15.8 ± 0.4 |  |
| O=C1CO[C@H]2CC[C@@H]1C2 | 40.3 ± 0.4 | -36.5 ± 0.4 | [1,3] hydrogen shift |
| OCC(O)=C1CC=CC1 | 65.1 ± 0.4 | -20.1 ± 0.4 |  |
| COC1CCC(=C=O)C1 | 85.0 ± 0.4 | -13.6 ± 0.4 |  |

C=C(CO)C(=O)OC#N

| product | barrier (kcal/mol) | reaction energy (kcal/mol) | kind |
|---|---|---|---|
| O=C=NCC(=C=O)CO | 28.8 ± 0.6 | -8.2 ± 0.6 | [3,3] sigmatropic shift |
| C=C1COC1=O.N#CO | 39.3 ± 0.6 | 18.4 ± 0.6 |  |
| CC1(C(=O)OC#N)CO1 | 76.8 ± 0.6 | 11.2 ± 0.6 |  |
| N=C1C/C(=C/O)C(=O)O1 | 80.7 ± 0.6 | -33.6 ± 0.6 |  |
| C=C1CN=C(O)OC1=O | 82.9 ± 0.6 | -27.0 ± 0.6 |  |
| N=C1C=C(CO)C(=O)O1 | 83.2 ± 0.6 | -26.1 ± 0.6 |  |
| C=CC(=O)OC#N.C=O | 96.3 ± 0.7 | 20.6 ± 0.6 | loss of formaldehyde |

C=NC(C)(O)C(F)=S

| product | barrier (kcal/mol) | reaction energy (kcal/mol) | kind |
|---|---|---|---|
| C#N.C/C(O)=C(/F)S | 37.6 ± 0.6 | 9.9 ± 0.6 | loss of hydrogen cyanide |
| C=NC1(C)OC1=S.F | 52.9 ± 0.6 | 22.7 ± 0.6 | loss of hydrogen fluoride |
| C=NC(C)=O.F[C]S | 57.2 ± 0.6 | 57.0 ± 0.6 |  |
| C.C=NC(=O)C(F)=S | 91.8 ± 0.6 | 13.9 ± 0.6 | loss of methane |

C1CCOC1

| product | barrier (kcal/mol) | reaction energy (kcal/mol) | kind |
|---|---|---|---|
| C=CCCO | 84.6 ± 0.2 | 7.6 ± 0.2 |  |
| CCCC=O | 86.8 ± 2.0 | -4.7 ± 0.2 |  |
| C1=COCC1.[H][H] | 114.2 ± 0.2 | 32.1 ± 0.2 | loss of hydrogen |

C1C[C@H]2NC[C@@H]12.C=C1CNC1=C

| product | barrier (kcal/mol) | reaction energy (kcal/mol) | kind |
|---|---|---|---|
| CC1=C(C[C@]23CC[C@H]2NC3)CN1 | 57.3 ± 0.8 | -26.3 ± 0.8 | addition |

C=C(O)/N=C1\[C@H](C)C[C@H]1F

| product | barrier (kcal/mol) | reaction energy (kcal/mol) | kind |
|---|---|---|---|
| C[C@@H]1C[C@@H](F)[C@@]12CC(O)=N2 | 34.9 ± 0.7 | -6.8 ± 0.7 | ring closure (ring of 4) |
| CC1=C(/N=C(\C)O)C(F)C1 | 53.0 ± 0.7 | -14.2 ± 0.7 | [1,5] hydrogen shift |
| C=C(O)N=C=CF.C=CC | 59.5 ± 0.7 | 41.6 ± 0.7 | retro-[2+2] cycloaddition |
| C=C=NC1=C(C)CC1F.O | 60.7 ± 0.7 | 22.5 ± 0.7 | loss of water |
| C=CCC(F)/C=N/C(=C)O | 82.1 ± 2.1 | -1.0 ± 0.7 |  |

FCC1CCCO1

| product | barrier (kcal/mol) | reaction energy (kcal/mol) | kind |
|---|---|---|---|
| C=C1CCCO1.F | 67.0 ± 0.5 | 7.1 ± 0.5 | loss of hydrogen fluoride |
| FC1CCCOC1 | 70.6 ± 0.5 | -4.1 ± 0.5 |  |
| OCCC/C=C\F | 71.6 ± 0.5 | 10.7 ± 0.5 |  |
| FC1CCCCO1 | 80.2 ± 0.5 | -11.9 ± 0.5 |  |
| C=CCC(O)CF | 84.8 ± 0.5 | 8.3 ± 0.5 |  |
| OCC/C=C/CF | 86.1 ± 0.5 | 11.1 ± 0.5 |  |
| CCCC(=O)CF | 88.2 ± 2.1 | -4.9 ± 0.5 |  |
| OCC/C=C\CF | 90.7 ± 0.5 | 13.1 ± 0.5 |  |
| C1O[C@@H]2C[C@H]1C2.F | 96.8 ± 0.5 | 25.6 ± 0.5 | loss of hydrogen fluoride |

CN1N=C2CONC21S

| product | barrier (kcal/mol) | reaction energy (kcal/mol) | kind |
|---|---|---|---|
| C/N=N/C1=C(S)NOC1 | 17.0 ± 0.6 | -28.2 ± 0.6 | ring opening |
| CN/N=C1/CONC1=S | 25.2 ± 0.7 | -43.3 ± 0.6 |  |
| CN1N=C2CO[NH2+]C21[S-] | 27.2 ± 0.6 | 14.3 ± 0.6 | [1,3] hydrogen shift |
| C/N=C(\S)NOCC#N | 29.0 ± 2.1 | -49.2 ± 0.6 |  |
| C/N=N/C1CONC1=S | 37.6 ± 0.7 | -37.0 ± 0.6 |  |
| CN/N=C1/CON=C1S | 51.2 ± 0.6 | -39.1 ± 0.6 |  |

CCN(C)CC

| product | barrier (kcal/mol) | reaction energy (kcal/mol) | kind |
|---|---|---|---|
| C=C.CCNC | 67.4 ± 0.4 | 21.3 ± 0.4 | loss of ethylene |
| C.[CH2-]/[N+](C)=C/C | 85.8 ± 0.4 | 48.2 ± 0.4 | loss of methane |

N#CC(=N)N1COC1

| product | barrier (kcal/mol) | reaction energy (kcal/mol) | kind |
|---|---|---|---|
| C=NC(=N)C#N.C=O | 45.8 ± 0.6 | 8.4 ± 0.6 | retro-[2+2] cycloaddition |